Calculated reaction path (gas phase, no zero-point energy; from a machine-learned potential, ±0.5 kcal/mol)

Sc1ncccn1 → S=c1nccc[nH]1 ([1,3] hydrogen shift)

Reactant (Å):
C 0.70 -1.33 -0.33
C -0.65 -1.06 -0.45
N -1.19 0.12 -0.11
C -0.32 1.02 0.36
N 0.99 0.88 0.52
C 1.49 -0.30 0.17
S -0.94 2.60 0.83
H 1.12 -2.28 -0.61
H -1.35 -1.80 -0.83
H 2.56 -0.43 0.29
H -2.21 2.30 0.52

Transition state (Å), 31.9 kcal/mol above it:
C 0.60 -1.25 -0.32
C -0.74 -0.89 -0.40
N -1.10 0.33 -0.02
C -0.16 1.22 0.45
N 1.13 0.94 0.56
C 1.48 -0.29 0.17
S -1.04 2.64 0.83
H 0.93 -2.23 -0.62
H -1.52 -1.55 -0.76
H 2.54 -0.53 0.25
H -1.93 1.32 0.21

Product (Å), at 5.2 kcal/mol:
C 0.58 -1.22 -0.31
C -0.73 -0.86 -0.39
N -1.09 0.38 -0.00
C -0.22 1.34 0.49
N 1.11 0.98 0.57
C 1.46 -0.22 0.19
S -0.80 2.81 0.93
H 0.93 -2.19 -0.61
H -1.51 -1.51 -0.75
H 2.52 -0.45 0.28
H -2.06 0.67 -0.05

Bond lengths, start to saddle to product (Å; atoms in order): S7–H11 1.34, 1.71, 2.67; N3–H11 2.49, 1.31, 1.01